Calculated reaction energies (gas phase, electronic energies; relative to separate molecules; products apart, ions in contact; ±0.8 kcal/mol)

**N1=NON1.O=C1OC=C(CF)O1**

| product | reaction energy (kcal/mol) |
|---|---|
| O=C1OCC(CF)(N2N=NO2)O1 | -24.1 |
| OC1(N2N=NO2)OC=C(CF)O1 | 3.2 |
| O=C1O/C(=C\F)C(N2NNO2)O1 | 16.5 |
| O=C1O/C(=C\F)C(N2NON2)O1 | 16.7 |

**CCC1(C)SN1C**

| product | reaction energy (kcal/mol) |
|---|---|
| CC/C(C)=[N+](/C)[S-] | -4.5 |
| CCC(C)=S=NC | 15.1 |
| C=C(CC)N(C)S | 0.2 |

**CNC.COS(=O)(=O)OCO**

| product | reaction energy (kcal/mol) |
|---|---|
| C[NH+](C)C.O=S(=O)([O-])OCO | -33.0 |

**B.COS(=O)(=O)OCC(C)(C)C**

| product | reaction energy (kcal/mol) |
|---|---|
| BOCC(C)(C)C.CO[SH](=O)=O | -34.2 |
| C=O.[BH3-][O+](CC(C)(C)C)S(=O)O | 6.0 |